Computed reactions, easiest found (gas phase, no zero-point energy; relative to separate molecules; products apart, ions in contact; machine-learned potential)

# C=C(C)OC(=S)C=N

| product | barrier (kJ/mol) | reaction energy (kJ/mol) | kind |
|---|---|---|---|
| C=C=C.N=CC(=O)S | 227 ± 2 | +109 ± 2 |  |
| CC(=O)CNC=C=S | 231 ± 2 | +24 ± 2 | [3,3] sigmatropic shift |
| C=C1CNCC(=S)O1 | 288 ± 2 | -17 ± 2 |  |
| C=C(C)OC(S)=C=N | 300 ± 2 | +98 ± 2 | [1,3] hydrogen shift |
| CC(C)=O.N=C=C=S | 314 ± 9 | +143 ± 9 | loss of acetone |

---

# NCOC(N)CO

| product | barrier (kJ/mol) | reaction energy (kJ/mol) | kind |
|---|---|---|---|
| N=CCO.NCO | 214 ± 2 | +66 ± 2 |  |
| C=N.NC(O)CO | 267 ± 2 | +73 ± 2 |  |
| CN.NC(=O)CO | 275 ± 2 | -29 ± 2 | loss of methylamine |
| C=C(N)OCN.O | 349 ± 2 | +28 ± 2 | loss of water |
| N.NCO/C=C\O | 365 ± 2 | +73 ± 2 | loss of ammonia |

---

# NCC(=O)CSBr

| product | barrier (kJ/mol) | reaction energy (kJ/mol) | kind |
|---|---|---|---|
| C=S.NCC(=O)Br | 219 ± 2 | +86 ± 2 |  |
| NC/C(O)=C/SBr | 252 ± 2 | +14 ± 2 | [1,3] hydrogen shift |
| N/C=C(/O)CSBr | 286 ± 2 | +35 ± 2 | [1,3] hydrogen shift |
| NCC(=O)C(S)Br | 326 ± 9 | +7 ± 2 |  |

---

# C=NC=C=CN.N#CN(Br)CF

| product | barrier (kJ/mol) | reaction energy (kJ/mol) | kind |
|---|---|---|---|
| C=N/C=C(/C=[NH2+])N(C#N)CF.[Br-] | 87 ± 9 | -57 ± 9 | substitution at nitrogen |

---

# F/C=C\Br.FC(=S)C1C=C1

| product | barrier (kJ/mol) | reaction energy (kJ/mol) | kind |
|---|---|---|---|
| FC(SC(F)CBr)=C1C=C1 | 171 ± 3 | -46 ± 3 | addition |
| FCC(Br)SC(F)=C1C=C1 | 178 ± 3 | -36 ± 3 | addition |

---

# CCC#COBr.O=NC(=O)Cl

| product | barrier (kJ/mol) | reaction energy (kJ/mol) | kind |
|---|---|---|---|
| CCC#C[O-].O=C(Cl)[N+](=O)Br | 16 ± 9 | -63 ± 9 | halogen transfer |

---

# O=C(O)N1C=C1O

| product | barrier (kJ/mol) | reaction energy (kJ/mol) | kind |
|---|---|---|---|
| O=C=CN=C(O)O | 41 ± 2 | -174 ± 2 |  |
| O=C=O.OC1=NC1 | 50 ± 3 | -172 ± 2 | loss of carbon dioxide |
| O=C=N/C(O)=C\O | 87 ± 9 | -211 ± 2 |  |

---

# C=C1CNC1=C.CC1[BH-]2[NH2+]C21C

| product | barrier (kJ/mol) | reaction energy (kJ/mol) | kind |
|---|---|---|---|
| C=C1CN=C1C.CC1[BH-]2[NH2+]C21C | 160 ± 4 | -28 ± 4 |  |

---

# O=C(Cl)O[C@]12C[C@H]1O2

| product | barrier (kJ/mol) | reaction energy (kJ/mol) | kind |
|---|---|---|---|
| C=CC(=O)OC(=O)Cl | 54 ± 2 | -302 ± 2 |  |
| C=C(C=O)OC(=O)Cl | 87 ± 3 | -253 ± 2 |  |

---

# NCC1=CCO1

| product | barrier (kJ/mol) | reaction energy (kJ/mol) | kind |
|---|---|---|---|
| C=CC(=O)CN | 115 ± 2 | -115 ± 2 | ring opening |
| NCC1=[O+][CH-]C1 | 281 ± 2 | +189 ± 2 | [1,2] hydrogen shift |
| C#CCN.C=O | 309 ± 2 | +92 ± 2 | retro-[2+2] cycloaddition |
| C1CC2(CN2)O1 | 310 ± 2 | +24 ± 2 |  |

---

# CC(C)(Br)C1(C)CS1

| product | barrier (kJ/mol) | reaction energy (kJ/mol) | kind |
|---|---|---|---|
| Br.C=C(C)C1(C)CS1 | 212 ± 2 | +92 ± 3 | loss of hydrogen bromide |
| C/C(=C\S)C(C)(C)Br | 225 ± 9 | +12 ± 2 |  |
| C/C(=C/S)C(C)(C)Br | 238 ± 9 | +29 ± 2 |  |
| C=C(CS)C(C)(C)Br | 241 ± 2 | +27 ± 2 |  |
| CC(=S)CC(C)(C)Br | 319 ± 9 | +4 ± 2 |  |
| CC1(C)CSC1(C)Br | 354 ± 9 | +8 ± 2 |  |
| CC(C)(Br)C1CSC1 | 364 ± 9 | +11 ± 2 |  |

---

# N#CN(F)[C@H]1CCS[C@]1(Cl)Br

| product | barrier (kJ/mol) | reaction energy (kJ/mol) | kind |
|---|---|---|---|
| Br.N#CN(F)C1=C(Cl)SCC1 | 169 ± 3 | +51 ± 3 | loss of hydrogen bromide |
| F.N#C/N=C1\CCSC1(Cl)Br | 199 ± 3 | -203 ± 3 | loss of hydrogen fluoride |
| ClC1(Br)C=CCS1.N=C=NF | 239 ± 3 | +143 ± 3 |  |
| N#CN1[C@@H](F)CCS[C@]1(Cl)Br | 247 ± 9 | -210 ± 3 |  |
| N#C/N=C/CC/[S+]=C(\Cl)Br.[F-] | 269 ± 9 | +125 ± 3 | loss of fluoride |
| N#C/N=C/C(Cl)(Br)SCCF | 302 ± 3 | -142 ± 3 |  |